Isomers by computed energy, kcal/mol (electronic energies, gas phase; best shapes found; machine-learned potential, ±0.6 kcal/mol)

| isomer | energy |
|---|---|
| N=C(Cl)C1=NC(O)CC1 | 0.0 |
| N=C(Cl)C1(NC=O)CC1 | 7.4 |
| N=C(Cl)C1(/N=C/O)CC1 | 19.9 |